Isomers by computed energy, kcal/mol (electronic energies, gas phase; best shapes found; machine-learned potential, ±0.7 kcal/mol)

| isomer | energy |
|---|---|
| CC(F)/C(C=O)=N/C(=N)O | 0.0 |
| CC(F)C1=NC(=O)NOC1 | 22.4 |
| CC(F)C1=NC(O)=NOC1 | 26.3 |
| CC(F)/C(=C/ON)N=C=O | 29.7 |
| C/C(F)=C(/CON)N=C=O | 30.7 |

---

| isomer | energy |
|---|---|
| CC1NCCc2occc21 | 0.0 |
| C#C[C@@H]1C(=O)CCN[C@H]1C | 29.4 |
| C#CC1=C(O)CCNC1C | 31.3 |
| C=C=CC(=O)CC/N=C\C | 39.7 |
| C[C@@H]1NCC[C@H]2OC=C=C12 | 66.3 |